[R]CO with 1-methoxybutadiene (addition): calculated barriers against R (electronic energies, gas phase; relative to separate molecules; closed-shell steps only; lowest routes found; from a machine-learned potential, ±0.6 kcal/mol)

R = methylthio: C=C/C=C/OC.CSCO → CO/C=C/CCOCSC

barrier, kcal/mol
C#CCO.C=C/C=C/OC → C#CCOCC/C=C/OC: 60.2
C=C/C=C/OC.NC(=O)CO → CO/C=C/CCOCC(N)=O: 60.5
C=C/C=C/OC.CSCO → CO/C=C/CCOCSC: 61.0
C=C/C=C/OC.OCCF → CO/C=C/CCOCCF: 62.5
C=C/C=C/OC.O=C(O)CO → CO/C=C/CCOCC(=O)O: 63.9
C=C/C=C/OC.CC(=O)CO → CO/C=C/CCOCC(C)=O: 64.4